Calculated relative energies of isomers, kcal/mol (electronic energies, gas phase; best shapes found; machine-learned potential, ±0.6 kcal/mol)

isomer,energy
O=C=CC/N=C/CCO,0.0
O=C1[C@H](CCO)N2C[C@@H]12,12.9
O=CC1CN1/C=C/CO,17.8

---

isomer,energy
C=C1C=NNC1=O,0.0
C=C1C=NN=C1O,15.9
C=C/C=N\N=C=O,19.9
CC1=CN=NC1=O,20.4
C=C1C=[NH+]N=C1[O-],20.7
C=C1[C]NNC1=O,43.1

---

isomer,energy
C=CC(OCCC=O)P(C)C,0.0
C=CC(OC/C=C\O)P(C)C,7.8
CP(C)[C@H]1OC[C@H]2[C@H]1C[C@H]2O,19.3

---

isomer,energy
CN(C)C(=S)CF,0.0
C/N=C(\CF)SC,6.5
CN(C)/C(S)=C\F,19.2
CN1CC1(S)CF,23.9
C=C(SF)N(C)C,26.1
C[NH+](C)/C([S-])=C\F,29.4

---

isomer,energy
CC/C=C/C(=O)SC,0.0
CC/C=C(\C)C(O)=S,1.4
CCC=C=C(O)SC,36.5

---

isomer,energy
CNN1CS[C@H]2S[C@]21C,0.0
CNN(CS)C(C)=C=S,23.2
CN/[N+](C[S-])=C(/C)C=S,34.0
C=[NH+]N(CS)/C(C)=C/[S-],47.3

---

isomer,energy
C=CC1=CCC1(C=O)CN,0.0
C=C=C1CCC1(C=O)CN,12.7
C=C=C1CC[C@]12CN[C@H]2O,25.1
C=C1C2=CC[C@]2(CN)[C@@H]1O,45.5

---

isomer,energy
CCCC(C)C(=O)Br,0.0
CCCC(=O)C(C)Br,4.9
CC/C=C(\O)C(C)Br,14.4
CCC/C(O)=C(/C)Br,17.0

---

isomer,energy
CC1=N[C@H](O)[C@H](C)[C@@H]1C,0.0
C/C=C(\C)C(C)NC=O,3.0
C/C=C(\C)C(C)/N=C/O,14.2

---

isomer,energy
C=N/C=C(\O)CCC,0.0
C=N/C=C(/O)CCC,4.9
[C-]#[N+]CC(O)CCC,6.0
CCCC1(O)C=NC1,15.2